Computed activation energies (gas phase, electronic energies; relative to separate molecules; closed-shell steps only; from a machine-learned potential)

Reactions of CSC(=C=S)N=O

| product | barrier (kJ/mol) | kind |
|---|---|---|
| CSC1=NOC1=S | 46 ± 2 | ring closure (ring of 4) |
| CSC(=S)C#[N+][O-] | 157 ± 2 | [1,2] shift of a group |
| CSON=C=C=S | 180 ± 2 | [1,3] shift of a group |
| CO/N=C1\SC1=S | 223 ± 3 |  |
| CC(=S)C(=S)N=O | 271 ± 9 | [1,3] shift of a group |


Reactions of CCC[C@@H]1CC[C@H]1C

| product | barrier (kJ/mol) | kind |
|---|---|---|
| C=CC.C=CCCC | 285 ± 8 | retro-[2+2] cycloaddition |
| C/C=C/CCC.C=C | 290 ± 8 | retro-[2+2] cycloaddition |
| C=CC(CC)CCC | 412 ± 1 |  |


Reactions of C=CC(=S)C(=S)Cl

| product | barrier (kJ/mol) | kind |
|---|---|---|
| [S-]C1=CC[S+]=C1Cl | 102 ± 9 | ring closure (ring of 5) |
| S=C(Cl)C1=CCS1 | 118 ± 2 | ring closure (ring of 4) |
| S=C1S/C1=C/CCl | 191 ± 9 |  |


Reactions of C=CC1CON1.O=C(Cl)C(O)Br

| product | barrier (kJ/mol) | kind |
|---|---|---|
| O[C@@H](Br)[C@@](O)(Cl)C/C=C1\CON1 | 141 ± 4 | addition |
| C[C@@H](O[C@H](Br)C(=O)Cl)[C@@H]1CON1 | 195 ± 4 | addition |
| O=C(Cl)[C@@H](Br)OCC[C@H]1CON1 | 199 ± 4 | addition |
| O=C(Cl)[C@@H](Br)OCC[C@@H]1CON1 | 232 ± 4 | addition |


Reactions of O=C1C=C2CCC12

| product | barrier (kJ/mol) | kind |
|---|---|---|
| O=C=CC1=CCC1 | 66 ± 1 | ring opening |
| C=CC(=C)C=C=O | 128 ± 2 |  |


Reactions of CC[C@@H]1[C@@H](S)N1C

| product | barrier (kJ/mol) | kind |
|---|---|---|
| CC[CH-]/[N+](C)=C\S | 196 ± 2 | ring opening |
| CCCN(C)C=S | 243 ± 2 |  |
| CCC(C=S)NC | 246 ± 2 |  |
| CCC/C(S)=N/C | 263 ± 9 |  |
| C/C=C/C(S)NC | 305 ± 2 |  |
| CCC1=CN1C.S | 332 ± 2 | loss of hydrogen sulfide |